[1,2] hydrogen shift, calculated barrier and reaction energy (gas phase, no zero-point energy; closed-shell steps only)

(barrier, reaction energy; kcal/mol)
C[C@@H]1CCN(O)[C@H](C)N1C | CC1CC[NH+]([O-])C(C)N1C | 48.9 ± 0.7 | 14.6 ± 0.7
C/C=C(/C)O/N=C\F | C/C=C(/C)ON[C]F | 71.2 ± 0.6 | 33.9 ± 0.6
FC(F)C1CO1 | FC(F)[C-]1C[OH+]1 | 72.5 ± 0.4 | 65.0 ± 0.4
c1ccc(C2CO2)cc1 | c1ccc(C2[CH-][OH+]2)cc1 | 73.6 ± 0.4 | 65.8 ± 0.4
[SiH3]C1CO1 | [SiH3]C1[CH-][OH+]1 | 74.3 ± 0.3 | 69.0 ± 0.3
O[C@@H]1OC(F)(F)[C@@H]2N=CBN12 | O[C@@H]1OC(F)(F)[C@@H]2[NH+]=C=[BH-]N12 | 88.3 ± 0.8 | 46.2 ± 0.8